Isomers by computed energy, eV (gas phase, electronic energies; best shapes found; from a machine-learned potential, ±0.02 eV)

C[C@H]1CC[C@@](C)(C=N)C1 < C=CC(C)C/C(C)=C\N < CCC(C)CC(C)=C=N
0.00, 0.79, 0.95

COC(=O)CCC(=O)CC=O < COC(=O)CCC(=O)C1CO1 < COC(=O)C/C=C(\O)C1CO1 < CO[C@]1(O)CC=C([C@@H]2CO2)O1 < COC1=CC[C@](O)([C@@H]2CO2)O1 < CO/C(O)=C\CC(=O)C1CO1
0.00, 0.92, 1.33, 1.85, 2.06, 2.28

C=C1CSC(S)CN1CC < C=C1CN(CC)CC(S)S1 < CCN1C[C@H](S)S[C@@H]2C[C@@H]21 < CCN1CC([S-])[SH+]C2CC21 < CC[NH+]1C[C-](S)SC2CC21
0.00, 0.09, 0.56, 2.21, 2.93

C/N=C/C(O)C=C=O < CN(C=C=O)/C=C\O < C#COC(O)/C=N/C
0.00, 0.67, 1.54